Computed activation energies (gas phase, electronic energies; machine-learned potential)

product, barrier (kcal/mol)

CC1C=CCNSS1
C/C=C/C1CNS1=S	22.4 ± 0.6  ([2,3] sigmatropic shift)
CC(/C=C\C=N)[SH]=S	42.8 ± 0.6
CC1C=CC[NH+]([S-])S1	52.6 ± 2.1  ([1,2] shift of a group)
C/C=C\C=C/NSS	63.1 ± 0.6